Calculated reaction energies (gas phase, electronic energies; reactants and products apart; from a machine-learned potential, ±0.03 eV)

reactant: CCS[C@@](CC)(PC)[C@H](C)N
product: CC/C(=P\C)C(C)N.CCS
reaction energy: +0.72 eV

* * *

reactant: B1OC2CN2O1.CC(C)([SiH3])S
product: CC(C)(S)[SiH2]N1CCOBO1
reaction energy: -2.20 eV

reactant: B1OC2CN2O1.CC(C)([SiH3])S
product: CC1OBON1[SiH2]C(C)(C)S
reaction energy: -2.43 eV